Loss of hydrogen: 12 computed examples (gas phase, no zero-point energy; closed-shell steps only; from a machine-learned potential)

barrier in eV
CCC(N)=C(C)C>>C=C(C)/C(N)=C\C.[H][H]  3.08 ± 0.02
CC1=C(N)NCCO1>>C=C1OCCNC1=N.[H][H]  2.93 ± 0.03
OCC1OCO1>>O=CC1OCO1.[H][H]  4.17 ± 0.01
C1ON[SiH2]1>>C1ON=[SiH]1.[H][H]  3.88 ± 0.01
CC1=C(N)CNS1>>C=C1SNCC1=N.[H][H]  2.84 ± 0.02
C/N=C(\[SiH3])[SiH](C)C(C)(N)N>>C/N=C1\[SiH2]N[C@@](C)(N)[Si@@H]1C.[H][H]  2.00 ± 0.03
NC#CCC(N)N>>N=C=C=CC(N)N.[H][H]  3.84 ± 0.02
C[C@@]1(O)O[C@H]1F>>CC(=O)C(=O)F.[H][H]  1.93 ± 0.02
CC1=C(N)NCCO1>>C=C1OCCN=C1N.[H][H]  3.79 ± 0.03
C[BH-](C)[O+]1CC1[Si](C)(C)C>>CB(C)C1([Si](C)(C)C)CO1.[H][H]  2.54 ± 0.03
N=CPCN>>N#CPCN.[H][H]  4.29 ± 0.02
C=NCC(N)P(F)F>>FP(F)C1CN=CN1.[H][H]  3.55 ± 0.02